Loss of nitrogen, calculated (electronic energies, gas phase; products apart; machine-learned potential)

(barrier, reaction energy; kcal/mol)
- CSC(C)N=[N+]=[N-] → CC1N=S1C.N#N: 34.5 ± 0.5, -3.0 ± 0.5
- CC(=O)OC(C)N=[N+]=[N-] → CC(=N)OC(C)=O.N#N: 36.9 ± 0.6, -55.0 ± 0.6
- CC(C=O)N=[N+]=[N-] → CC(=N)C=O.N#N: 38.3 ± 2.1, -55.9 ± 0.5
- CC(S)N=[N+]=[N-] → C/N=C/S.N#N: 40.1 ± 2.0, -47.0 ± 0.4
- CC(CF)N=[N+]=[N-] → CC(=N)CF.N#N: 40.7 ± 2.1, -53.5 ± 0.5
- Cc1ccc(C(C)N=[N+]=[N-])cc1 → CC(=N)c1ccc(C)cc1.N#N: 40.7 ± 2.2, -55.7 ± 0.8
- C[C@@H](N=[N+]=[N-])[C@@H]1CO1 → C/N=C/C1CO1.N#N: 41.3 ± 2.1, -44.9 ± 0.6
- CC(C)CCN=[N+]=[N-] → CC(C)CC=N.N#N: 41.4 ± 2.1, -52.0 ± 0.6
- C#CCC(C)N=[N+]=[N-] → C#CC/C=N/C.N#N: 41.6 ± 2.1, -43.9 ± 0.6
- COC(=O)C(C)N=[N+]=[N-] → COC(=O)C1CN1.N#N: 41.7 ± 2.1, -37.2 ± 0.6
- CCCCN=[N+]=[N-] → CCCC=N.N#N: 41.7 ± 2.1, -51.4 ± 0.5
- [N-]=[N+]=NCCB(O)O → N#N.N=CCB(O)O: 41.8 ± 2.1, -57.9 ± 0.6
- C#CC(C)N=[N+]=[N-] → C#C/C=N/C.N#N: 41.9 ± 2.1, -45.5 ± 0.5
- CN(C)CCN=[N+]=[N-] → CN(C)CC=N.N#N: 42.0 ± 2.1, -51.0 ± 0.6
- [N-]=[N+]=NCCc1ccc([N+](=O)[O-])cc1 → N#N.N=CCc1ccc([N+](=O)[O-])cc1: 42.0 ± 2.2, -50.6 ± 1.0
- C=CCCCN=[N+]=[N-] → C=CCCC=N.N#N: 42.1 ± 2.1, -51.8 ± 0.6
- N#CCCCN=[N+]=[N-] → N#CCCC=N.N#N: 42.2 ± 2.1, -52.0 ± 0.6
- COC(=O)C(C)N=[N+]=[N-] → C/N=C\C(=O)OC.N#N: 42.2 ± 2.1, -40.5 ± 0.6
- CC(=O)CC(C)N=[N+]=[N-] → C/N=C/CC(C)=O.N#N: 42.3 ± 2.1, -44.1 ± 0.6
- CC(N=[N+]=[N-])C(N)=O → C/C=N/C(N)=O.N#N: 42.4 ± 2.1, -54.9 ± 0.6
- CC(CO)N=[N+]=[N-] → CC(=N)CO.N#N: 42.5 ± 2.1, -55.1 ± 0.5
- CC(C)CCN=[N+]=[N-] → CC(C)C1CN1.N#N: 42.7 ± 2.1, -36.5 ± 0.6
- CC(CN)N=[N+]=[N-] → C/C=N\CN.N#N: 44.0 ± 2.1, -44.8 ± 0.5
- CN(C)CCN=[N+]=[N-] → C[N+]1(C)CC[N-]1.N#N: 44.2 ± 0.6, +12.1 ± 0.6
- COCCCN=[N+]=[N-] → COCC1CN1.N#N: 45.0 ± 2.1, -35.0 ± 0.6